[R]C1CC(=O)NC1=O ([1,3] shift of a group): computed barriers against R (gas phase, electronic energies; closed-shell steps only; lowest routes found; ±0.03 eV)

R = aminomethyl: NCC1CC(=O)NC1=O → N=C1CC(CN)C(=O)O1

R,barrier / eV,reaction energy / eV
H,3.73,0.79
chloromethyl,3.75,0.82
fluoro,3.77,0.80
cyclobutyl,3.89,0.78
aminomethyl,4.09,0.78